Lowest calculated barriers found (electronic energies, gas phase; reactants and products apart; closed-shell steps only; machine-learned potential, ±0.7 kcal/mol)

{
 "reactant": "Cc1coc(Br)c1.SCC1=NS1",
 "reactions_kcal_mol": [
  {
   "product": "CC1=C[C@@]2(Br)O[C@@H]1N1S[C@]12CS",
   "reaction_energy": -12.5,
   "barrier": 14.8,
   "type": "[4+2] cycloaddition"
  },
  {
   "product": "CC1=CC(Br)(SCC2=NS2)OC1",
   "reaction_energy": -14.9,
   "barrier": 28.0,
   "type": "addition"
  }
 ]
}


{
 "reactant": "N#C[C@@H]1C[C@@H](C=O)C[C@H]1O",
 "reactions_kcal_mol": [
  {
   "product": "N=C=CCC(C=O)CC=O",
   "reaction_energy": 32.9,
   "barrier": 57.0
  },
  {
   "product": "N#CC1=CCC(C=O)C1.O",
   "reaction_energy": 10.1,
   "barrier": 63.5,
   "type": "loss of water"
  },
  {
   "product": "N#C[C@H]1C=C[C@H](C=O)C1.O",
   "reaction_energy": 13.3,
   "barrier": 72.9,
   "type": "loss of water"
  },
  {
   "product": "C=O.N#C[C@@H]1CC=C[C@H]1O",
   "reaction_energy": 30.4,
   "barrier": 84.0,
   "type": "loss of formaldehyde"
  },
  {
   "product": "N#CCCC(C=O)CC=O",
   "reaction_energy": 6.6,
   "barrier": 84.9
  },
  {
   "product": "C[C@H](C=O)C[C@@H](C#N)C=O",
   "reaction_energy": 10.8,
   "barrier": 88.1
  },
  {
   "product": "N#C[C@@H]1CCC[C@H]1OC=O",
   "reaction_energy": -10.5,
   "barrier": 92.5
  }
 ]
}


{
 "reactant": "O=C1NC2(CC2)OC(=O)O1",
 "reactions_kcal_mol": [
  {
   "product": "O=C1OC(O)=NC2(CC2)O1",
   "reaction_energy": 9.8,
   "barrier": 51.0,
   "type": "[1,3] hydrogen shift"
  },
  {
   "product": "O=C1CCC(=O)OC(=O)N1",
   "reaction_energy": -25.6,
   "barrier": 58.4
  }
 ]
}


{
 "reactant": "C=CC(=C)C.O=C(Cl)Cc1ccco1",
 "reactions_kcal_mol": [
  {
   "product": "CC1=CCC(Cl)(Cc2ccco2)OC1",
   "reaction_energy": -21.4,
   "barrier": 31.4,
   "type": "[4+2] cycloaddition"
  }
 ]
}